Partners for COC(=O)CC=O: lowest computed barriers found (gas phase, electronic energies; relative to separate molecules; machine-learned potential, ±1.9 kJ/mol)

barrier and reaction energy in kJ/mol
formic acid → COC(=O)CC(O)OC=O   33   -60
vinyl alcohol → COC(=O)CC(O)CC=O   61   -115
hydrogen bromide → CO[C@]1(Br)C[C@@H](O)O1   82   +54
isoprene → COC(=O)CC1CC(C)=CCO1   97   -115
ethanol → CCOC(O)CC(=O)OC   128   -75
hydrogen sulfide → COC(=O)CC(O)S   153   -56